Calculated reactions, lowest barriers found (electronic energies, gas phase; products apart; closed-shell steps only; from a machine-learned potential)

{"reactant": "C=C=NC[C@@]1(C)C[C@@H]1CC", "reactions_kj_mol": [{"product": "C=CN=C.CCC1=C(C)C1", "barrier": 268, "reaction_energy": 172, "error": 3}, {"product": "C=C=NC/C(C)=C(\\C)CC", "barrier": 305, "reaction_energy": -24, "error": 9}]}

{"reactant": "CC[C@@H](O)[C@@H](C)CF", "reactions_kj_mol": [{"product": "CC/C=C(\\C)CF.O", "barrier": 296, "reaction_energy": 54, "error": 2, "type": "loss of water"}, {"product": "C/C=C/C(C)CF.O", "barrier": 307, "reaction_energy": 54, "error": 2, "type": "loss of water"}, {"product": "CC.CC(C=O)CF", "barrier": 379, "reaction_energy": 60, "error": 2, "type": "loss of ethane"}, {"product": "CCC=O.CCCF", "barrier": 381, "reaction_energy": 57, "error": 2}, {"product": "CC[C@@H](O)C[C@@H](C)F", "barrier": 381, "reaction_energy": -15, "error": 2}, {"product": "C/C=C\\O.CCCF", "barrier": 472, "reaction_energy": 93, "error": 2}]}